Computed reactions and their energies (electronic energies, gas phase; products apart; closed-shell steps only; machine-learned potential, ±0.03 eV)

CCC(F)C1=CCOC1
1. C/C=C/C1=CCOC1.F; ΔE = 0.39 eV
2. C=C[C@H](C=O)[C@@H](F)CC; ΔE = -0.01 eV
3. CC/C=C1\C=COC1.F; ΔE = 0.29 eV

CC/N=C(\COC)NC
1. CCN/C(COC)=N/C; ΔE = 0.02 eV
2. C=C.CNC(=N)COC; ΔE = 0.82 eV
3. CCN=C=NC.COC; ΔE = 1.10 eV

C/C(N)=C(\F)C(C)C
1. CC(=N)C(F)C(C)C; ΔE = -0.21 eV
2. C.C/C=C(\F)C(C)=N; ΔE = 0.51 eV
3. CC(C)=C=C(C)N.F; ΔE = 1.00 eV
4. C=C([NH3+])[C-](F)C(C)C; ΔE = 2.75 eV
5. C/C(N)=C\F.C=CC; ΔE = 1.22 eV